Computed reactions, easiest found (electronic energies, gas phase; reactants and products apart; closed-shell steps only; machine-learned potential)

Reactant: CP(C)C.CSC1CO1
Product: C=C(O[PH](C)(C)C)SC
Reaction energy: -12 ± 1 kcal/mol
Barrier: 51 ± 2 kcal/mol

* * *

Reactant: CC(C)(C)C1CO1.CP(C)C
Product: C=CC(C)(C)C.CP(C)(C)=O
Reaction energy: -48 ± 1 kcal/mol
Barrier: 42 ± 1 kcal/mol

* * *

Reactant: CP(C)C.OCC1CO1
Product: C.CP(C)OCC1CO1
Reaction energy: -9 ± 1 kcal/mol
Barrier: 75 ± 1 kcal/mol

* * *

Reactant: CP(C)C.OCCC1CO1
Product: CP(C)(C)=CC(O)CCO
Reaction energy: -12 ± 1 kcal/mol
Barrier: 71 ± 1 kcal/mol

Reactant: CP(C)C.OCCC1CO1
Product: C.CP(C)OCCC1CO1
Reaction energy: -10 ± 1 kcal/mol
Barrier: 77 ± 1 kcal/mol

* * *

Reactant: C#CC1CO1.CP(C)C
Product: C#CC1CP(C)(C)(C)O1
Reaction energy: -27 ± 1 kcal/mol
Barrier: 44 ± 1 kcal/mol

* * *

Reactant: C=CO.O=C(O)C1CO1
Product: C[C@H](O)OC(=O)[C@H]1CO1
Reaction energy: -21 ± 1 kcal/mol
Barrier: 25 ± 1 kcal/mol

Reactant: C=CO.O=C(O)C1CO1
Product: CC(O)O/C(O)=C1\CO1
Reaction energy: 17 ± 1 kcal/mol
Barrier: 53 ± 1 kcal/mol

Reactant: C=CO.O=C(O)C1CO1
Product: OCCO/C(O)=C1/CO1
Reaction energy: 28 ± 1 kcal/mol
Barrier: 65 ± 1 kcal/mol

* * *

Reactant: C=CO.c1ccc(C2CO2)cc1
Product: O[C@H]1C[C@@H]2C=C[C@@]1([C@@H]1CO1)C=C2
Reaction energy: 3 ± 1 kcal/mol
Barrier: 38 ± 1 kcal/mol

Reactant: C=CO.c1ccc(C2CO2)cc1
Product: C=CO[C@H]1C=CC=C[C@@H]1[C@@H]1CO1
Reaction energy: 22 ± 1 kcal/mol
Barrier: 69 ± 1 kcal/mol

* * *

Reactant: C=CO.N#CC1CO1
Product: N=C(CC=O)C1CO1
Reaction energy: -20 ± 1 kcal/mol
Barrier: 20 ± 1 kcal/mol

Reactant: C=CO.N#CC1CO1
Product: N#CC(CO)CC=O
Reaction energy: -48 ± 1 kcal/mol
Barrier: 44 ± 1 kcal/mol

Reactant: C=CO.N#CC1CO1
Product: O[C@H]1CC2=N[C@H]2CO1
Reaction energy: -7 ± 1 kcal/mol
Barrier: 56 ± 1 kcal/mol

Reactant: C=CO.N#CC1CO1
Product: N#C[C@H]1CC[C@H](O)O1
Reaction energy: -55 ± 1 kcal/mol
Barrier: 57 ± 1 kcal/mol

Reactant: C=CO.N#CC1CO1
Product: OCCN=C=C1CO1
Reaction energy: 23 ± 1 kcal/mol
Barrier: 59 ± 1 kcal/mol

Reactant: C=CO.N#CC1CO1
Product: OC1CN=C=CCO1
Reaction energy: -6 ± 1 kcal/mol
Barrier: 62 ± 1 kcal/mol

* * *

Reactant: C=CO.CC(=O)OC1CO1
Product: C[C@](O)(CC=O)O[C@@H]1CO1
Reaction energy: -8 ± 1 kcal/mol
Barrier: 26 ± 1 kcal/mol

Reactant: C=CO.CC(=O)OC1CO1
Product: C=C(OCCO)OC1CO1
Reaction energy: 15 ± 1 kcal/mol
Barrier: 59 ± 1 kcal/mol

Reactant: C=CO.CC(=O)OC1CO1
Product: CC(=O)OC=O.OC1CC1
Reaction energy: -16 ± 1 kcal/mol
Barrier: 59 ± 2 kcal/mol

Reactant: C=CO.CC(=O)OC1CO1
Product: C[C@H](OCC=O)O[C@H]1CO1
Reaction energy: 7 ± 1 kcal/mol
Barrier: 66 ± 1 kcal/mol

Reactant: C=CO.CC(=O)OC1CO1
Product: CC(=O)O[C@H]1O[C@@H]1CCO
Reaction energy: -23 ± 1 kcal/mol
Barrier: 99 ± 1 kcal/mol

* * *

Reactant: C=CO.CCC1CO1
Product: C=COC(CC)CO
Reaction energy: -27 ± 1 kcal/mol
Barrier: 42 ± 1 kcal/mol

* * *

Reactant: C=CO.CC(C)C1CO1
Product: CC(C)[C@H]1CC[C@@H](O)O1
Reaction energy: -53 ± 1 kcal/mol
Barrier: 63 ± 2 kcal/mol

* * *

Reactant: C=CO.FC1CO1
Product: O=CCCC(O)F
Reaction energy: -52 ± 1 kcal/mol
Barrier: 48 ± 1 kcal/mol

Reactant: C=CO.FC1CO1
Product: O=CF.OC1CC1
Reaction energy: -22 ± 1 kcal/mol
Barrier: 55 ± 2 kcal/mol